Partners for CN=C=N: lowest computed barriers found (gas phase, no zero-point energy; relative to the pair in contact; products in contact; ±0.4 kcal/mol)

| partner | products | barrier (kcal/mol) | reaction energy (kcal/mol) |
|---|---|---|---|
| borohydride | [BH3-]N/C=N/C | 23.2 | -29.4 |
| acetaldehyde enolate | CC=O.CN=C=[N-] | 1.1 | -17.3 |
| dihydrogen phosphate | COP(=O)([O-])O.N#CN | 33.8 | -10.5 |
| methoxymethyl cation | C=O.CN=C=[NH+]C | 5.9 | -29.0 |
| bromide | CNC#N.[Br-] | 30.8 | -11.2 |
| methanethiolate | CN=C=[N-].CS | 1.3 | -1.8 |
| methaniminium | C=N.CN=C=[NH2+] | 2.1 | 1.5 |
| azide ion | CN=C=[N-].[N-]=[N+]=N | 2.2 | 1.5 |
| cyanide | C#N.CN=C=[N-] | 0.4 | -5.5 |
| nitrite | CN=C=[N-].O=NO | 0.4 | -0.7 |
| ammonium | CN=C=[NH2+].N | 1.6 | 0.8 |
| chloride | CNC#N.[Cl-] | 22.8 | -11.2 |